[1,3] shift of a group, calculated barrier and reaction energy (electronic energies, gas phase; closed-shell steps only)

(barrier, reaction energy; kcal/mol)
CC(O[B-](F)(F)F)=[N+](C)C | CN(C)C(C)(F)OB(F)F | 35.5 ± 0.7 | +28.6 ± 0.7
CC(O)C(=C=S)CCO | C/C=C(/CCO)C(O)=S | 46.0 ± 0.6 | -17.6 ± 0.6
[BH3-]C=C=[S+]C | [BH3-]C(C)C#[S+] | 56.5 ± 2.0 | -16.9 ± 0.4
CN1CC=C(CCl)OC=N1 | CN1CC(C(=O)CCl)C=N1 | 57.5 ± 0.7 | -18.0 ± 0.7
N[C@]1(F)C=N[C@](F)(Br)C1 | N[C@@]1(F)CC(Br)=N[C@@H]1F | 64.8 ± 0.6 | -1.6 ± 0.6
C#C/C(C(C)=N)=C(/C)N(C)S | C#CC(C)(C(C)=N)/C(C)=N\S | 66.4 ± 2.1 | -8.1 ± 0.8